Calculated reactions, lowest barriers found (electronic energies, gas phase; products apart; closed-shell steps only)

reaction, reaction energy, barrier (kcal/mol)
CC(=O)Cc1ccc(CF)cc1 >> CC(=O)/C=C1/C=CC(CF)=CC1  24.8 ± 0.8  90.2 ± 0.8
CC(=O)Cc1ccc(CF)cc1 >> O=C1CC2=CCC(CF)=CC2C1  17.3 ± 0.8  93.9 ± 0.8
NC(=O)c1ccc(OP(=O)(O)O)cc1 >> N=C(O)c1ccc(OP(=O)(O)O)cc1  11.5 ± 1.0  45.0 ± 1.0
NC(=O)c1ccc(OP(=O)(O)O)cc1 >> N=C=O.O=P(O)(O)Oc1ccccc1  17.6 ± 1.0  80.7 ± 1.0
NC(=O)c1ccc(OP(=O)(O)O)cc1 >> NC(=O)C1=CC2OP(=O)(O)OC2C=C1  30.6 ± 1.0  86.2 ± 1.0
O=[N+]([O-])c1ccc(Br)cc1 >> O=NOc1ccc(Br)cc1  1.5 ± 0.7  65.1 ± 0.7
O=[N+]([O-])c1ccc(Br)cc1 >> [O-][N+]1=C2C=CC(Br)=CC2O1  56.3 ± 0.8  65.3 ± 0.7
CC#Cc1ccc(C2CCC2)cc1 >> C=C(CC)c1ccc(C#CC)cc1  -7.0 ± 0.5  80.3 ± 2.1
O=[N+]([O-])c1ccc(C(F)F)cc1 >> O=NOc1ccc(C(F)F)cc1  1.0 ± 0.8  64.3 ± 0.8
O=[N+]([O-])c1ccc(C(F)F)cc1 >> [O-][N+]1=C2C=CC(C(F)F)=CC2O1  55.3 ± 0.9  65.7 ± 0.8
CC(=O)Nc1ccc(N=[N+]=[N-])cc1 >> CC(=O)[NH+]=C1C=CC(=[N-])C=C1.N#N  16.8 ± 2.2  37.7 ± 2.2
CC(=O)Nc1ccc(N=[N+]=[N-])cc1 >> C.[N-]=[N+]=Nc1ccc(N=C=O)cc1  20.4 ± 0.9  83.8 ± 0.9
C[Si](C)(C)c1ccc(O)cc1 >> C[Si](C)(C)C1=CCC(=O)C=C1  18.5 ± 0.8  72.8 ± 0.8
C[Si](C)(C)c1ccc(O)cc1 >> C[Si](C)(C)C1=CCC(O)=C=C1  70.5 ± 0.8  111.4 ± 0.8
COCc1ccc(CO)cc1 >> C=C1C=CC(CO)=CC1.C=O  38.5 ± 0.4  63.7 ± 0.4
COCc1ccc(CO)cc1 >> C=O.COCc1ccccc1  19.2 ± 0.4  90.0 ± 0.5
CSc1ccc(C2CO2)cc1 >> CSc1ccc(C(C)=O)cc1  -30.5 ± 0.8  64.4 ± 2.2
O=Cc1ccc(C2CO2)cc1 >> O=CCc1ccc(C=O)cc1  -20.7 ± 0.4  52.9 ± 2.0
O=Cc1ccc(C2CO2)cc1 >> CC(=O)c1ccc(C=O)cc1  -28.9 ± 0.4  64.5 ± 2.1
O=Cc1ccc(C2CO2)cc1 >> O=CC12C=CC(=COC1)C=C2  67.3 ± 0.5  98.7 ± 0.5
NCc1ccc(-c2ccc(N)cc2)cc1 >> N=C1C=CC(c2ccc(CN)cc2)=CC1  27.8 ± 1.1  81.1 ± 1.1
CC(C)c1ccc(C(N)=O)cc1 >> CC(C)c1ccccc1.N=C=O  18.1 ± 0.8  80.0 ± 0.9
CC(C)c1ccc(C(N)=O)cc1 >> CC(C)C1=CCC2(C=C1)OC2=N  67.8 ± 0.8  82.0 ± 0.9